Calculated reactions, lowest barriers found (electronic energies, gas phase; relative to separate molecules)

CC(Br)=C=O.c1ccoc1

| product | barrier (eV) | reaction energy (eV) |
|---|---|---|
| C/C(Br)=C1/O[C@@H]2C=C[C@H]1O2 | 0.72 ± 0.03 | -0.14 ± 0.03 |
| C[C@@]1(Br)C(=O)[C@@H]2C=C[C@H]1O2 | 1.25 ± 0.03 | -0.92 ± 0.03 |
| C[C@@]1(Br)C(=O)[C@H]2C=C[C@@H]1O2 | 1.26 ± 0.03 | -0.89 ± 0.03 |
| C=C(Br)C(=O)C1C=COC1 | 1.87 ± 0.03 | -0.58 ± 0.03 |

C=C=CC(=O)P.C=N/N=C(\N)Cl

| product | barrier (eV) | reaction energy (eV) |
|---|---|---|
| C=C(/C=C(\[O-])P)C/N=N/C(=[NH2+])Cl | 0.86 ± 0.04 | +0.39 ± 0.10 |
| C=C(/C=C(/[O-])P)C/N=N/C(=[NH2+])Cl | 1.08 ± 0.04 | +0.49 ± 0.09 |
| C=NN(C(=N)Cl)/C(C)=C/C(=O)P | 1.88 ± 0.04 | -1.03 ± 0.04 |
| C=C=CC(O)(P)N/C(Cl)=N\N=C | 1.98 ± 0.04 | -0.10 ± 0.04 |
| C=N/N=C(/Cl)NC(=C)CC(=O)P | 2.09 ± 0.04 | -1.03 ± 0.04 |